Isomers, calculated energies in kcal/mol (gas phase, no zero-point energy; best shapes found)

CCC(Cl)/C(Cl)=N/C#CN  0.0
C[C@H]1[C@@H](Cl)[C@]1(Cl)N=C=CN  10.5 ± 0.7
CCC(Cl)/C(Cl)=N\[C]C=N  15.2 ± 0.7
CCC(Cl)/C(Cl)=N/[C]C=N  15.6 ± 0.7

CC1OC=CCC1=O  0.0
C=CC(=O)CCC=O  3.3 ± 0.3
C[C@H]1C(=O)C[C@@H]1C=O  5.6 ± 0.3
CC1OC=CC=C1O  6.9 ± 0.3
CC1=C(O)CC=CO1  7.5 ± 0.3
C=CC(=O)C/C=C\O  9.6 ± 0.3